Calculated start, saddle point and product (gas phase, electronic energies; from a machine-learned potential, ±0.5 kcal/mol)

CCC1(O)CCC1=O → C=C(O)CC.C=C=O (retro-[2+2] cycloaddition)

18
reactant, positions in Å
C 0.5 1.1 1.9
C -0.5 0.8 0.7
C -0.3 -0.5 0.1
O -0.5 -1.5 1.1
C -1.0 -0.6 -1.3
C 0.4 -0.3 -2.0
C 1.0 -0.7 -0.7
O 2.1 -1.2 -0.4
H 0.3 2.1 2.3
H 1.5 1.1 1.5
H 0.4 0.4 2.7
H -1.5 0.9 1.1
H -0.4 1.6 -0.0
H 0.2 -2.1 1.0
H -1.8 0.0 -1.4
H -1.3 -1.7 -1.5
H 0.5 0.8 -2.2
H 0.7 -0.8 -2.8

18
transition state, 48 kcal/mol above the reactant
C 0.6 1.3 1.6
C -0.6 0.9 0.8
C -0.5 -0.6 0.2
O -0.4 -1.5 1.2
C -1.2 -0.9 -1.0
C 0.9 -0.0 -1.9
C 0.8 -0.9 -0.8
O 1.4 -1.9 -0.4
H 0.4 2.3 2.0
H 1.5 1.3 1.0
H 0.7 0.6 2.4
H -1.5 0.9 1.4
H -0.8 1.5 -0.1
H 0.3 -2.0 1.0
H -1.7 -0.2 -1.6
H -1.4 -2.0 -1.2
H 0.3 0.9 -1.9
H 1.7 -0.1 -2.6

18
product, 17 kcal/mol relative to the reactant
C 0.0 1.7 1.3
C -1.3 0.9 1.0
C -1.0 -0.4 0.4
O -0.3 -1.2 1.3
C -1.4 -0.8 -0.8
C 2.2 -0.5 -1.8
C 1.8 -1.6 -1.3
O 1.4 -2.6 -0.8
H -0.2 2.6 1.8
H 0.6 1.9 0.4
H 0.7 1.1 2.0
H -1.8 0.7 2.0
H -1.9 1.5 0.4
H -0.0 -2.0 0.8
H -2.0 -0.1 -1.4
H -1.2 -1.8 -1.2
H 1.4 0.3 -2.0
H 3.2 -0.3 -2.0

Bond lengths, start to saddle to product (Å; atoms in order): C3–C7 1.53, 1.71, 3.47; C5–C6 1.56, 2.44, 3.73